Calculated relative energies of isomers, kJ/mol (electronic energies, gas phase; best shapes found)

isomer,energy
C=C(F)CC(=O)CS,0
C[C@]1(F)C[C@@H]2O[C@@H]2S1,16 ± 2
C=C(F)CC(S)C=O,22 ± 2
F[C@@H]1CS[C@H]2O[C@H]2C1,22 ± 2
C=C(F)/C=C/C(O)S,41 ± 2
C=C(F)CC(O)C=S,43 ± 2
C=C(F)C[C@@H]1O[C@@H]1S,104 ± 2

isomer,energy
CC[N+](C)(C)CN,0
CC[NH2+]CN(C)C,43 ± 2
CCN(C)C[NH2+]C,46 ± 2

isomer,energy
C=C1OC(=O)N2CN1C=CS2,0
C#CN1C=CSN(C(=O)O)C1,72 ± 3
C=C([O-])/[N+](=C/C=S)CN=C=O,120 ± 9
[CH-]=C1OC(=O)N2C[NH+]1C=CS2,302 ± 3

isomer,energy
C[SiH2]C1=C(N)CCCC1,0
C[SiH2]C1CCCCC1=N,10 ± 3
CCCCC(=C=N)[SiH2]C,97 ± 3
C[SiH2]C1=C([NH3+])[CH-]CCC1,238 ± 3

isomer,energy
O=C(S)C1NNCCS1,0
OC(=S)C1NNCCS1,8 ± 3
O=C([S-])/C=[NH+]/NCCS,94 ± 3
C=CN[NH2+]C([S-])C(O)=S,122 ± 3
N=[NH+]CCS/C=C(\O)[S-],167 ± 3

isomer,energy
C=C1/N=N\CC(=O)CCO1,0
C=C1CCOC2(CO1)N=N2,38 ± 3
C=CC(=C)OCC1(O)N=N1,59 ± 3
C=C(CC=O)OCC1=NN1,125 ± 3
C#CCCOC1(CO)N=N1,139 ± 3
C=C(CCO)OC=C1N=N1,167 ± 3